Easiest reactions found, calculated (electronic energies, gas phase; products apart, ions in contact; closed-shell steps only; from a machine-learned potential)

CN(C)C[O-]
1. C=NCO.[CH3-]; ΔE = 44 ± 1 kcal/mol, barrier 57 ± 1 kcal/mol
2. CN(C)[CH-]O; ΔE = 37 ± 2 kcal/mol, barrier 62 ± 1 kcal/mol  ([1,2] hydrogen shift)

---

CC/C(CF)=N\C(=S)Br
1. CCC1(CF)N=C(Br)S1; ΔE = 1 ± 1 kcal/mol, barrier 24 ± 1 kcal/mol  (ring closure (ring of 4))
2. C/C=C(CF)\N=C(/S)Br; ΔE = 3 ± 1 kcal/mol, barrier 27 ± 1 kcal/mol  ([1,5] hydrogen shift)
3. Br.C/C=C(\CF)N=C=S; ΔE = 4 ± 1 kcal/mol, barrier 27 ± 1 kcal/mol  (loss of hydrogen bromide)
4. C[C@H]1SC(Br)=N[C@H]1CF; ΔE = -15 ± 1 kcal/mol, barrier 54 ± 1 kcal/mol
5. C=C(CF)/N=C(/Br)SC; ΔE = 8 ± 1 kcal/mol, barrier 68 ± 1 kcal/mol  ([1,5] shift of a group)
6. FCC1=NC(S)(Br)CC1; ΔE = -10 ± 1 kcal/mol, barrier 68 ± 1 kcal/mol